Computed reactions and their energies (electronic energies, gas phase; reactants and products apart; closed-shell steps only; from a machine-learned potential, ±3 kJ/mol)

reactant: N#C[CH:2]([CH2:1]C(=O)O)[Cl:3]
product: N#C/[CH:2]=[CH:1]/C(=O)O.[ClH:3]
bonds: broken C1–H4, C2–Cl3; formed Cl3–H4
reaction energy: +53 kJ/mol

reactant: O=C(CC(Cl)[C:2]#[N:3])[OH:1]
product: O=C1CC(Cl)[C:2](=[NH:3])[O:1]1
bonds: broken O1–H4; formed O1–C2, N3–H4
reaction energy: +1 kJ/mol

reactant: N#CC(Cl)[CH2:1]C(O)=[O:2]
product: N#CC(Cl)[CH:1]=C(O)[OH:2]
bonds: broken C1–H3; formed O2–H3
reaction energy: +99 kJ/mol

reactant: O=C(O)C[CH:1]([Cl:2])[C:3]#[N:4]
product: O=C(O)C[CH:1]1[C:3]([Cl:2])=[N:4]1
bonds: broken C1–Cl2; formed C1–N4, Cl2–C3
reaction energy: +156 kJ/mol

reactant: N#CC(Cl)[CH2:1][C:2](=O)[OH:3]
product: N#CC(Cl)[CH3:1].O=[C:2]=[O:3]
bonds: broken C1–C2, O3–H4; formed C1–H4
reaction energy: -31 kJ/mol

reactant: O=C(O)C[CH:1](Cl)[C:2]#[N:3]
product: O=C(O)C[C:1]1(Cl)[CH:2]=[N:3]1
bonds: broken C1–H4; formed C1–N3, C2–H4
reaction energy: +152 kJ/mol

reactant: Fc1ccc(CCCl)[cH:1][cH:2]1.[BrH:3]
product: FC1=CC=C(CCCl)[CH:1]([Br:3])[CH2:2]1
bonds: broken Br3–H4; formed C1–Br3, C2–H4
reaction energy: +46 kJ/mol

reactant: Fc1cc[c:1](CCCl)[cH:2]c1.[BrH:3]
product: FC1=C[C@H:2]([Br:3])[C@@H:1](CCCl)C=C1
bonds: broken Br3–H4; formed C1–H4, C2–Br3
reaction energy: +58 kJ/mol

reactant: Fc1cc[c:1](CCCl)[cH:2]c1.[BrH:3]
product: FC1=C[CH2:2][C:1](CCCl)([Br:3])C=C1
bonds: broken Br3–H4; formed C1–Br3, C2–H4
reaction energy: +57 kJ/mol

reactant: F[c:1]1ccc(CCCl)c[cH:2]1.[BrH:3]
product: F[C:1]1([Br:3])C=CC(CCCl)=C[CH2:2]1
bonds: broken Br3–H4; formed C1–Br3, C2–H4
reaction energy: +49 kJ/mol

reactant: Fc1ccc(CCCl)[cH:1][cH:2]1.[BrH:3]
product: FC1=CC=C(CCCl)[CH2:1][CH:2]1[Br:3]
bonds: broken Br3–H4; formed C1–H4, C2–Br3
reaction energy: +48 kJ/mol

reactant: F[c:1]1ccc(CCCl)c[cH:2]1.[BrH:3]
product: F[C@@H:1]1C=CC(CCCl)=C[C@H:2]1[Br:3]
bonds: broken Br3–H4; formed C1–H4, C2–Br3
reaction energy: +57 kJ/mol